Calculated reactions, lowest barriers found (gas phase, electronic energies; products apart, ions in contact)

**O=NOC#CN1C[C@@]2(F)C[C@@H]12**

| product | barrier (kcal/mol) | reaction energy (kcal/mol) | kind |
|---|---|---|---|
| O=C=C(N=O)N1C[C@@]2(F)C[C@@H]12 | 2.5 ± 2.2 | -41.5 ± 0.8 | [1,3] shift of a group |
| O=NOC=C=NCC1(F)C=C1 | 48.9 ± 0.8 | -11.0 ± 0.8 |  |
| O=NOC1=C=NCC(F)=CC1 | 62.1 ± 0.9 | -42.7 ± 0.8 |  |

* * *

**C/C(=C/N)CBr**

| product | barrier (kcal/mol) | reaction energy (kcal/mol) | kind |
|---|---|---|---|
| C=C(C)C=[NH2+].[Br-] | 14.9 ± 0.4 | 11.7 ± 0.5 | dissociation |
| CC(C=N)CBr | 71.5 ± 0.4 | 1.1 ± 0.4 | [1,3] hydrogen shift |
| C/C(C=N)=C/Br.[H][H] | 75.8 ± 0.4 | 34.6 ± 0.4 | loss of hydrogen |